Easiest reactions found, calculated (gas phase, electronic energies; reactants and products apart; from a machine-learned potential)

C=COC.N=CCC1CC1
  COC(C)N/C=C/C1CC1   barrier 41.9 ± 0.7 kcal/mol, ΔE = -19.5 ± 0.7 kcal/mol  (addition)
  COC(C)/N=C\CC1CC1   barrier 55.5 ± 0.7 kcal/mol, ΔE = -17.9 ± 0.7 kcal/mol  (addition)
  COCC/N=C/CC1CC1   barrier 84.1 ± 0.7 kcal/mol, ΔE = -15.3 ± 0.7 kcal/mol  (addition)

---

C=COC.CSCC=N
  COC(C)N/C=C/SC   barrier 40.0 ± 0.6 kcal/mol, ΔE = -19.5 ± 0.6 kcal/mol  (addition)
  COCCN/C=C/SC   barrier 46.7 ± 0.6 kcal/mol, ΔE = -13.9 ± 0.6 kcal/mol  (addition)
  CO[C@@H](C)[C@H](C=N)SC   barrier 51.9 ± 2.1 kcal/mol, ΔE = -21.0 ± 0.6 kcal/mol  (addition)
  COC(C)/N=C/CSC   barrier 54.0 ± 0.6 kcal/mol, ΔE = -21.2 ± 0.6 kcal/mol  (addition)
  CNC(CC=O)CSC   barrier 73.1 ± 0.6 kcal/mol, ΔE = -27.9 ± 0.6 kcal/mol
  COC(C)CSCC=N   barrier 87.7 ± 0.7 kcal/mol, ΔE = -19.9 ± 0.6 kcal/mol  (addition)

---

C=COC.CC(=N)Cl
  C=C(Cl)NC(C)OC   barrier 39.4 ± 0.6 kcal/mol, ΔE = -11.6 ± 0.6 kcal/mol  (addition)
  COC(Cl)CC(C)=N   barrier 43.7 ± 0.6 kcal/mol, ΔE = -21.9 ± 0.6 kcal/mol
  C=C(Cl)NCCOC   barrier 50.1 ± 0.6 kcal/mol, ΔE = -6.9 ± 0.6 kcal/mol  (addition)
  C/N=C(\C)Cl.C=CO   barrier 75.7 ± 0.6 kcal/mol, ΔE = +1.0 ± 0.6 kcal/mol

---

C=COC.CC(=N)[SiH3]
  C=C([SiH3])NC(C)OC   barrier 37.8 ± 0.6 kcal/mol, ΔE = -20.1 ± 0.6 kcal/mol  (addition)
  C=C([SiH3])NCCOC   barrier 44.7 ± 0.6 kcal/mol, ΔE = -15.5 ± 0.6 kcal/mol  (addition)
  C=C.CO[SiH2]C(C)=N   barrier 50.1 ± 0.6 kcal/mol, ΔE = -32.7 ± 0.6 kcal/mol
  COCCNC(C)=[SiH2]   barrier 53.1 ± 0.6 kcal/mol, ΔE = +3.4 ± 0.6 kcal/mol  (addition)
  CO[C@@H]1C[C@@](C)([SiH3])N1   barrier 59.7 ± 0.6 kcal/mol, ΔE = -13.4 ± 0.6 kcal/mol  ([2+2] cycloaddition)